Easiest reactions found, calculated (electronic energies, gas phase; reactants and products apart)

**C=CCF.CN**
1. CNCCCF; barrier 184 ± 2 kJ/mol   reaction energy -83 ± 2 kJ/mol  (addition)
2. CNC(C)CF; barrier 189 ± 2 kJ/mol   reaction energy -95 ± 2 kJ/mol  (addition)


**BC.CC(C)CF**
1. CBC(F)C(C)C.[H][H]; barrier 101 ± 2 kJ/mol   reaction energy 14 ± 2 kJ/mol
2. CBC(C)(C)CF.[H][H]; barrier 106 ± 2 kJ/mol   reaction energy 17 ± 2 kJ/mol
3. CBCC(C)CF.[H][H]; barrier 112 ± 2 kJ/mol   reaction energy 12 ± 2 kJ/mol
4. BC(F)C(C)C.C; barrier 137 ± 2 kJ/mol   reaction energy 6 ± 2 kJ/mol
5. BC(C)(C)CF.C; barrier 137 ± 2 kJ/mol   reaction energy 3 ± 2 kJ/mol
6. CBF.CC(C)C; barrier 165 ± 3 kJ/mol   reaction energy -235 ± 2 kJ/mol


**BC.FCOC(F)(F)F**
1. CBF.COC(F)(F)F; barrier 181 ± 3 kJ/mol   reaction energy -224 ± 3 kJ/mol
2. CBOC(F)(F)F.CF; barrier 209 ± 3 kJ/mol   reaction energy -195 ± 3 kJ/mol


**BC.FCC(F)(F)F**
1. CBF.CC(F)(F)F; barrier 206 ± 3 kJ/mol   reaction energy -267 ± 2 kJ/mol
2. CBF.FCC(F)F; barrier 221 ± 2 kJ/mol   reaction energy -186 ± 2 kJ/mol
3. BF.CCC(F)(F)F; barrier 277 ± 3 kJ/mol   reaction energy -209 ± 2 kJ/mol


**BC.CN(C)CF**
1. BCN(C)CF.C; barrier 154 ± 2 kJ/mol   reaction energy 14 ± 2 kJ/mol
2. BC(F)N(C)C.C; barrier 154 ± 2 kJ/mol   reaction energy 15 ± 2 kJ/mol


**BC.CF**
1. CBCF.[H][H]; barrier 102 ± 1 kJ/mol   reaction energy 9 ± 1 kJ/mol
2. BCF.C; barrier 135 ± 1 kJ/mol   reaction energy -3 ± 1 kJ/mol
3. C.CBF; barrier 183 ± 2 kJ/mol   reaction energy -259 ± 1 kJ/mol
4. BCC.F; barrier 350 ± 1 kJ/mol   reaction energy -47 ± 1 kJ/mol


**BC.CC#CCF**
1. CB/C(=C/C)CF; barrier -20 ± 2 kJ/mol   reaction energy -208 ± 2 kJ/mol  (addition)
2. CB/C(C)=C/CF; barrier -12 ± 2 kJ/mol   reaction energy -203 ± 2 kJ/mol  (addition)
3. CBF.CC#CC; barrier 159 ± 2 kJ/mol   reaction energy -255 ± 2 kJ/mol


**BC.Nc1ccc(CF)cc1**
1. CBC1C=C(CF)CC=C1N; barrier 142 ± 4 kJ/mol   reaction energy -8 ± 3 kJ/mol  (addition)
2. CBC1C=C(N)CC=C1CF; barrier 168 ± 3 kJ/mol   reaction energy -15 ± 3 kJ/mol  (addition)
3. C[BH-]1[NH2+]C12C=CC(CF)C=C2; barrier 180 ± 3 kJ/mol   reaction energy -20 ± 3 kJ/mol


**BC.FCOc1ccccc1**
1. CB[C@@H]1C=C[C@@H](OCF)C=C1; barrier 160 ± 3 kJ/mol   reaction energy 11 ± 3 kJ/mol  (addition)
2. CBC1C=CCC=C1OCF; barrier 165 ± 3 kJ/mol   reaction energy -7 ± 3 kJ/mol  (addition)
3. CBC1C=CCC(OCF)=C1; barrier 174 ± 3 kJ/mol   reaction energy -7 ± 3 kJ/mol  (addition)
4. CBC1(OCF)C=CCC=C1; barrier 187 ± 3 kJ/mol   reaction energy 18 ± 3 kJ/mol  (addition)


**BC.FCc1ccco1**
1. CBC1CC=C(CF)O1; barrier 30 ± 3 kJ/mol   reaction energy -62 ± 3 kJ/mol  (addition)
2. CBC1C=C(CF)OC1; barrier 36 ± 3 kJ/mol   reaction energy -62 ± 3 kJ/mol  (addition)
3. CB[C@H]1C=CO[C@@H]1CF; barrier 39 ± 3 kJ/mol   reaction energy -67 ± 3 kJ/mol  (addition)
4. CBc1coc(CF)c1.[H][H]; barrier 81 ± 3 kJ/mol   reaction energy -28 ± 3 kJ/mol
5. CBF.Cc1ccco1; barrier 111 ± 3 kJ/mol   reaction energy -250 ± 3 kJ/mol
6. C[BH-]1[O+]2CC=CC12CF; barrier 116 ± 3 kJ/mol   reaction energy -61 ± 3 kJ/mol
7. BC(F)c1ccco1.C; barrier 139 ± 3 kJ/mol   reaction energy -4 ± 3 kJ/mol
8. BC[C@H]1C=C[C@H](CF)O1; barrier 176 ± 3 kJ/mol   reaction energy -13 ± 3 kJ/mol  (addition)
9. CB[O+]1C[CH-]C=C1CF; barrier 187 ± 3 kJ/mol   reaction energy 107 ± 3 kJ/mol  (addition)
10. FCC12C=CC[O+]1[BH2-]C2; barrier 202 ± 3 kJ/mol   reaction energy -41 ± 3 kJ/mol


**BC.CC(C)(C)CF**
1. CBC(F)C(C)(C)C.[H][H]; barrier 103 ± 2 kJ/mol   reaction energy 18 ± 2 kJ/mol
2. CBCC(C)(C)CF.[H][H]; barrier 110 ± 2 kJ/mol   reaction energy 10 ± 2 kJ/mol
3. CBF.CC(C)(C)C; barrier 162 ± 3 kJ/mol   reaction energy -235 ± 2 kJ/mol


**BC.NCF**
1. CBF.CN; barrier 42 ± 1 kJ/mol   reaction energy -197 ± 1 kJ/mol
2. CBF.[CH]N.[H][H]; barrier 116 ± 2 kJ/mol   reaction energy 92 ± 1 kJ/mol  (loss of hydrogen)